Calculated barriers (gas phase, no zero-point energy; closed-shell steps only; from a machine-learned potential)

reaction, barrier (kcal/mol)
C=CC(/C=C\[O-])OC -> C=C/C=C/C=O.C[O-] | 30.0 ± 0.3
C=CC(/C=C\[O-])OC -> C=C/C=C/C([O-])CO | 77.6 ± 0.3
C=CC(/C=C\[O-])OC -> CO[C@H]1[C@@H]2C[C@H]([O-])[C@@H]21 | 86.4 ± 2.0
CC1NC=C2CCCB21 -> CC1BCCC=C=CN1 | 68.1 ± 0.6
CC1NC=C2CCCB21 -> CC1=NCC2CCCB12 | 73.3 ± 0.7
CC1NC=C2CCCB21 -> C.C1=NC=C2CCCB12 | 96.4 ± 0.6
CCCC(=O)/C(F)=C(\C)CC -> CCCC1=C(F)C(C)(CC)O1 | 57.8 ± 0.8
CCCC(=O)/C(F)=C(\C)CC -> C=C(CC)C(F)=C=O.CCC | 91.8 ± 0.8